Calculated reactions (gas phase, electronic energies; products apart; ±3 kJ/mol)

reactant: COC(=O)C=[C:4]=C(C)[O:3][O:2][CH3:1]
product: COC(=O)/C=[CH:4]/C(C)=[O:3].[CH2:1]=[O:2]
bonds: broken C1–H5, O2–O3; formed C4–H5
barrier: 59 kJ/mol
reaction energy: -295 kJ/mol

reactant: COC(=O)C=[C:4]=C(C)[O:3][O:2][CH3:1]
product: COC(=O)/C=[C:4](/C(C)=[O:3])[CH2:1][OH:2]
bonds: broken C1–H5, O2–O3; formed C1–C4, O2–H5
barrier: 162 kJ/mol
reaction energy: -380 kJ/mol

reactant: COOC(C)=C=[CH:1]C(OC)=[O:2]
product: COOC(C)=C=[C:1]=C(OC)[OH:2]
bonds: broken C1–H3; formed O2–H3
barrier: 299 kJ/mol
reaction energy: +148 kJ/mol


reactant: CC(C)=[C:1]1C(O)=C(F)[CH:2]1N
product: CC(C)=[C:1]=C(O)/C(F)=[CH:2]/N
bonds: broken C1–C2
barrier: 138 kJ/mol
reaction energy: +13 kJ/mol

reactant: CC(C)=[C:1]1C(O)=C(F)[CH:2]1N
product: CC(C)=[C:1]=C(O)/C(F)=[CH:2]\N
bonds: broken C1–C2
barrier: 192 kJ/mol
reaction energy: +23 kJ/mol

reactant: CC(C)=C1C(O)=[C:1](F)[CH:2]1[NH2:3]
product: CC(C)=C(/C(O)=[CH:1]/F)[CH:2]=[NH:3]
bonds: broken C1–C2, N3–H4; formed C1–H4
barrier: 239 kJ/mol
reaction energy: -36 kJ/mol

reactant: CC(C)=[C:1]1C(N)C(F)=[C:2]1[OH:3]
product: CC(C)=[CH:1]C(N)C(F)=[C:2]=[O:3]
bonds: broken C1–C2, O3–H4; formed C1–H4
barrier: 339 kJ/mol
reaction energy: +13 kJ/mol